Lowest calculated barriers found (gas phase, no zero-point energy; relative to separate molecules; machine-learned potential, ±4 kJ/mol)

O/N=C1/CCO1.OCNP1CC1

| product | barrier (kJ/mol) | reaction energy (kJ/mol) |
|---|---|---|
| OCC/C(=N/O)OCNP1CC1 | 220 | -107 |